Calculated reaction energies (electronic energies, gas phase; reactants and products apart; closed-shell steps only)

# COCOC(=O)CCCO
- C=CCC(=O)OCOC.O: energy change 54 ± 2 kJ/mol  (loss of water)
- COCO.O=C=CCCO: energy change 154 ± 2 kJ/mol
- C=O.CCC(=O)OCOC: energy change 76 ± 2 kJ/mol  (loss of formaldehyde)
# C[Si](C)(C)c1ccc(Cl)o1
- C[Si](C)(C)C=C=CC(=O)Cl: energy change 58 ± 3 kJ/mol
- C=[Si](C)C.Clc1ccco1: energy change 240 ± 3 kJ/mol
- C[Si](C)(C)C(=O)C=C=CCl: energy change 161 ± 3 kJ/mol
- C[Si]1(C)C[C@](O)(Cl)[C@@H]2C=C21: energy change 186 ± 3 kJ/mol
# C=C=C1[C@H](C)[C@H]1OC
- C=CC(C#CC)OC: energy change -62 ± 1 kJ/mol
- C=C=CC(C=C)OC: energy change -57 ± 1 kJ/mol
- CC#CC(C)[C]OC: energy change 90 ± 1 kJ/mol
# CSc1ccc(C)o1
- C=C=C/C=C(\O)SC: energy change 157 ± 2 kJ/mol
- CC=C=CC(=O)SC: energy change 82 ± 2 kJ/mol
- C=C1C=CC(SC)O1: energy change 63 ± 2 kJ/mol  ([1,5] hydrogen shift)
- C=C=CCC(=O)SC: energy change 98 ± 2 kJ/mol
# O=C(O)COC(=O)CN[N+](=O)[O-]
- O=C(O)COC(=O)C/N=[N+](\[O-])O: energy change 40 ± 4 kJ/mol  ([1,3] hydrogen shift)
- N=CC(=O)OCC(=O)O.O=NO: energy change 28 ± 4 kJ/mol
- C=N.O=NOC(=O)OCC(=O)O: energy change 49 ± 4 kJ/mol
- N=[N+]([O-])OCC(=O)OCC(=O)O: energy change 76 ± 4 kJ/mol  ([1,3] shift of a group)
# CC1(F)N=C1N.CCC#CPS
- CC=C=C(PS)[C@]1(N)N[C@]1(C)F: energy change -84 ± 4 kJ/mol  (addition)
- CC/C(=C\PS)NC1=NC1(C)F: energy change -136 ± 4 kJ/mol  (addition)
- CC/C=C(/NC1=NC1(C)F)PS: energy change -117 ± 4 kJ/mol  (addition)
- CC/C(=C/PS)N1C(=N)C1(C)F: energy change -92 ± 4 kJ/mol  (addition)
# COOCC(=O)OCBr
- C=O.COOCC(=O)Br: energy change 100 ± 3 kJ/mol  (loss of formaldehyde)
- O=C(COCO)OCBr: energy change -259 ± 3 kJ/mol
- COO/C=C(/O)OCBr: energy change 98 ± 3 kJ/mol  ([1,3] hydrogen shift)
# COC(=O)CS(C)=O.O
- COC(O)(O)CS(C)=O: energy change -9 ± 3 kJ/mol  (addition)
- CO.CS(=O)CC(=O)O: energy change 10 ± 3 kJ/mol
# CSCOC(=O)CC(C)=O
- C=O.CSC(=O)CC(C)=O: energy change 91 ± 3 kJ/mol  (loss of formaldehyde)
- CSCOC(=O)/C=C(\C)O: energy change 30 ± 3 kJ/mol  ([1,3] hydrogen shift)
- CSCOC(=O)/C=C(/C)O: energy change -15 ± 3 kJ/mol
- C=C1CC(O)(OCSC)O1: energy change 155 ± 3 kJ/mol
- CC(=O)CC(=O)CSCO: energy change 36 ± 3 kJ/mol
- C.CSCOC(=O)C=C=O: energy change 85 ± 3 kJ/mol  (loss of methane)
- CC(=O)C[C]O.CSC=O: energy change 291 ± 3 kJ/mol
# CC(=O)OCc1ccc(Cl)cc1.COO
- COOC(C)(O)OCc1ccc(Cl)cc1: energy change -2 ± 4 kJ/mol  (addition)
# CC(=O)OCP(C)C.S
- CP(C)COC(C)(O)S: energy change 25 ± 3 kJ/mol  (addition)
- CC(=O)S.CP(C)CO: energy change 40 ± 3 kJ/mol
- C.CP(C)COC(=O)S: energy change 2 ± 3 kJ/mol
- CC=O.CP(C)COS: energy change 166 ± 3 kJ/mol
# COC(=O)COC(=O)COP(=O)(O)O
- COC(=O)COC1(O)COP(=O)(O)O1: energy change 49 ± 4 kJ/mol
- COC(=O)CO/C(O)=C/OP(=O)(O)O: energy change 93 ± 4 kJ/mol
- COC(=O)CO.O=C1COP(=O)(O)O1: energy change 79 ± 4 kJ/mol
- COC1(O)CO/C(=C/OP(=O)(O)O)O1: energy change 140 ± 4 kJ/mol
- COC(=O)CO/C(O)=C\OP(=O)(O)O: energy change 124 ± 4 kJ/mol  ([1,3] hydrogen shift)
- CO/C(O)=C/OC(=O)COP(=O)(O)O: energy change 129 ± 4 kJ/mol  ([1,3] hydrogen shift)